Isomers by computed energy, kcal/mol (gas phase, no zero-point energy; best shapes found)

C[C@@H]1CCC[C@]1(C)Br  0.0
CCC/C(C)=C(/C)Br  14.7 ± 0.6
C=C(CCC)C(C)Br  15.7 ± 0.6
CC(Br)C1(C)CCC1  17.5 ± 0.6

C=CC1(C)CCC(=N)C1=O  0.0
C=CC(C)(CC)C(=O)C#N  6.9 ± 0.7
CC/C(C)=C/CN=C=C=O  52.6 ± 0.7

C=CCOC(C)=O  0.0
C=C(C)OCC=O  20.0 ± 0.3
C[C@@]12C[C@@H](CO1)O2  26.3 ± 0.3
C=C1CC(CO)O1  28.1 ± 0.3
CC1=CC(CO)O1  32.3 ± 0.3

CC[C@@H](Cl)[C@@](O)(Br)C(=O)S  0.0
CC[C@@H](Cl)C(=O)[C@@](O)(S)Br  9.1 ± 0.7
CCC(Cl)C(O)(O)C(=S)Br  9.6 ± 0.7
CC[C@@H](Cl)[C@]1(O)O[C@]1(S)Br  24.1 ± 0.7